Calculated reactions, lowest barriers found (gas phase, no zero-point energy; products apart)

{
  "reactant": "C=NSC1=C(C)SC1",
  "reactions_kcal_mol": [
    {
      "product": "C=NSC(=C)C(C)=S",
      "barrier": 27.1,
      "reaction_energy": 1.6,
      "error": 0.6,
      "type": "ring opening"
    },
    {
      "product": "C#N.CC1SCC1=S",
      "barrier": 34.7,
      "reaction_energy": -3.0,
      "error": 0.6,
      "type": "loss of hydrogen cyanide"
    },
    {
      "product": "C=[N+]1C/C(=C(/C)[S-])S1",
      "barrier": 44.0,
      "reaction_energy": 38.6,
      "error": 0.6,
      "type": "[1,5] shift of a group"
    },
    {
      "product": "C=C=C(CS)SN=C",
      "barrier": 73.3,
      "reaction_energy": 19.1,
      "error": 2.1
    }
  ]
}